Calculated reaction energies (electronic energies, gas phase; reactants and products apart; ±0.8 kcal/mol)

CN[C:2](CC/[C:3](=N\[CH3:4])OC)=[CH2:1]>>CN[C@@H:2]1CC[C@:3](N=[CH2:4])(OC)[CH2:1]1
broken C4-H5; formed C1-C3, C2-H5
reaction energy +2.7 kcal/mol

---

C[CH:1](C=O)C=[O:2].OC[C:3]1=[CH:4]C1>>C/[C:1](C=O)=C\[O:2][C:3]1(CO)C[CH2:4]1
broken C1-H5; formed O2-C3, H5-C4
reaction energy -42.5 kcal/mol

C[CH:1](C=O)[CH:2]=O.OC[C:3]1=[CH:4]C1>>C[C@@H:1](C=O)[C@@H:4]1C[C@:3]1(CO)[CH:2]=O
broken C1-C2; formed C1-C4, C2-C3
reaction energy -55.2 kcal/mol

---

CP1=[O+]C[CH2:3][BH-:2]=1.NC1(N=[NH:1])CO1>>C/P(=[O+]\C[CH3:3])=[BH-:2]\[N:1]=N\C1(N)CO1
broken N1-H4, B2-C3; formed N1-B2, H4-C3
reaction energy -26.2 kcal/mol

CP1=[O+]CC[BH-:3]=1.NC1([N:2]=[NH:1])CO1>>CP1OCC[B-:3]12[NH2+:1][N:2]2C1(N)CO1
broken B3-H4; formed N1-B3, N1-H4, N2-B3
reaction energy -47.3 kcal/mol

---

C[C:1]1=[CH:2]C1(O)S.NC(N)C[SiH3:3]>>C[C@H:1]1[C@@](O)(S)[C@@H:2]1[SiH2:3]CC(N)N
broken Si3-H4; formed C1-H4, C2-Si3
reaction energy -51.7 kcal/mol

CC1=CC1(S)[OH:1].NC(N)[CH2:2][SiH3:3]>>CC1=CC1(S)[O:1][SiH3:3].NC(N)[CH3:2]
broken O1-H4, C2-Si3; formed O1-Si3, H4-C2
reaction energy -22.0 kcal/mol